Lowest calculated barriers found (gas phase, no zero-point energy; ±1 kcal/mol)

Reactant: CC(=O)/[O+]=C(C)/C=C\c1ccncc1
Product: C=C(/C=C\c1ccncc1)OC(C)=[OH+]
Barrier: 23.9 kcal/mol
Reaction energy: +5.9 kcal/mol